Computed activation energies (gas phase, electronic energies; relative to separate molecules; closed-shell steps only)

Reactions of CC1(N=N)CNC1=O
1. CC1=C(O)NC1.N#N; barrier 94 ± 2 kJ/mol
2. C/C(CN=C=O)=N/N; barrier 188 ± 3 kJ/mol
3. CC1=NNC(=O)NC1; barrier 203 ± 2 kJ/mol
4. C=NC(=O)/C(C)=N\N; barrier 217 ± 2 kJ/mol
5. CC1=NNCNC1=O; barrier 218 ± 3 kJ/mol
6. C=C(C)N=N.N=C=O; barrier 224 ± 3 kJ/mol
7. CC1(N=N)CN=C1O; barrier 271 ± 2 kJ/mol
8. CC(CN=C=O)N=N; barrier 405 ± 3 kJ/mol

---

Reactions of CO[C@H](C)C[BH2-][O+]1C[C@@H]1OC
1. CO[C@@H](C)OBC[C@@H](C)OC; barrier 167 ± 3 kJ/mol

---

Reactions of C=C(N)PCF.O=C1C=C=NO1
1. NC1(PCF)CN2OC(=O)C=C21; barrier 23 ± 9 kJ/mol

---

Reactions of C=C(O)C(=O)C(O)CCC
1. CC(O)=C=O.CCCC=O; barrier 252 ± 2 kJ/mol
2. CCCC(O)C(=O)C(C)=O; barrier 273 ± 2 kJ/mol
3. C=C(O)C(=O)/C=C/CC.O; barrier 324 ± 2 kJ/mol
4. C=C(O)C=O.CCCC=O; barrier 371 ± 9 kJ/mol
5. C=C(O)C(=O)C=O.CCC; barrier 398 ± 2 kJ/mol
6. C=C=O.CCCC(O)C=O; barrier 428 ± 2 kJ/mol

---

Reactions of C#C[C@H]1S[C@H]1N=C
1. C1=CCN=CSC=1; barrier 111 ± 2 kJ/mol

---

Reactions of CC1=CNC(C)=NC1(C)O
1. CC(=N)N/C=C(/C)C(C)=O; barrier 176 ± 3 kJ/mol
2. Cc1ncc(C)c(C)n1.O; barrier 210 ± 3 kJ/mol
3. C/C(O)=C(/C)C=N.CC#N; barrier 219 ± 3 kJ/mol
4. CC1=NC[C@]2(C)N1[C@@]2(C)O; barrier 309 ± 3 kJ/mol
5. CC1=N[C@]2(C)O[C@]2(C)CN1; barrier 317 ± 3 kJ/mol
6. C.Cc1nc(=O)c(C)c[nH]1; barrier 321 ± 3 kJ/mol
7. C[C@H]1N=C[C@]2(C)N1[C@@]2(C)O; barrier 323 ± 3 kJ/mol

---

Reactions of C[C@]1(F)C[C@]1(F)/C(O)=C\N
1. CC1(F)C/C1=C(\O)C=N.F; barrier 160 ± 3 kJ/mol
2. CC1(F)C/C1=C(/O)C=N.F; barrier 167 ± 3 kJ/mol
3. C[C@]1(F)C[C@]1(F)C(=O)CN; barrier 259 ± 3 kJ/mol

---

Reactions of NOC[C@H]1C[C@@H]1S
1. NOCCCC=S; barrier 244 ± 2 kJ/mol
2. CC(C=S)CON; barrier 249 ± 2 kJ/mol

---

Reactions of OC1=[NH+][CH-]NCC1
1. [CH]NCCC(=N)O; barrier 79 ± 2 kJ/mol
2. OC1CCN=CN1; barrier 87 ± 2 kJ/mol

---

Reactions of CC1(OCN)COCO1
1. C=C(COCO)OCN; barrier 249 ± 3 kJ/mol
2. C=O.CC1(OCN)CO1; barrier 263 ± 3 kJ/mol
3. C=C1COCO1.NCO; barrier 277 ± 3 kJ/mol
4. C=O.CC(C=O)OCN; barrier 287 ± 3 kJ/mol
5. CC1(O)COCNCO1; barrier 288 ± 3 kJ/mol
6. C=[O+][CH2-].CC(=O)OCN; barrier 290 ± 3 kJ/mol
7. CC(C)(OC=O)OCN; barrier 390 ± 9 kJ/mol

---

Reactions of O=COC(S)C(=O)O
1. O=C(O)C=S.O=CO; barrier 120 ± 2 kJ/mol
2. O=COC1SC1(O)O; barrier 159 ± 2 kJ/mol
3. O=C1O[C@H](O)O[C@H]1S; barrier 194 ± 2 kJ/mol
4. O.O=COC1SC1=O; barrier 204 ± 2 kJ/mol
5. O=COC(S)=C(O)O; barrier 208 ± 2 kJ/mol
6. O=COC(=O)C(O)S; barrier 237 ± 2 kJ/mol

---

Reactions of C[C@H](ON)[C@@](C)(N)SCO
1. C=C(N)C(C)ON.OCS; barrier 215 ± 3 kJ/mol
2. C=O.C[C@H](ON)[C@@](C)(N)S; barrier 243 ± 3 kJ/mol